Isomers, calculated energies in kcal/mol (electronic energies, gas phase; best shapes found; ±0.6 kcal/mol)

C=C1COC(C)(C)S1 < C=C=COC(C)(C)S < C#CCOC(C)(C)S
0, 35, 36